Isomers by computed energy, kJ/mol (gas phase, no zero-point energy; best shapes found; machine-learned potential, ±2 kJ/mol)

CCC1=CC=CSC1  0
CCC1=CSCC=C1  4
CCC1=CC[C@@H]2S[C@H]12  11
C=C/C=C(\C=S)CC  70
CCC1C=C[CH-][S+]=C1  117